Easiest calculated reactions found for ClCc1ccccn1, by partner (gas phase, no zero-point energy; reactants and products apart; closed-shell steps only; ±0.8 kcal/mol)

- ozone → ClC[C@@]12N=CC=C[C@@H]1OOO2 (barrier 12 kcal/mol, reaction energy -26 kcal/mol)
- methylenetrimethylphosphorane → CP1(C)(C)CC2(CCl)C=CC=CN21 (barrier 17 kcal/mol, reaction energy -3 kcal/mol)
- cyclopentadiene → ClCC1=N[C@@H]2C=C[C@H]1[C@@H]1C=CC[C@@H]12 (barrier 27 kcal/mol, reaction energy -6 kcal/mol)
- vinyl alcohol → O[C@@H]1C[C@@H]2C=C[C@H]1C(CCl)=N2 (barrier 30 kcal/mol, reaction energy -6 kcal/mol)
- methylborane → CBC1C=CCN=C1CCl (barrier 30 kcal/mol, reaction energy -5 kcal/mol)
- hydrogen sulfide → SC1C=CC=C(CCl)N1 (barrier 31 kcal/mol, reaction energy 8 kcal/mol)
- hydrogen bromide → ClCC1(Br)C=CCC=N1 (barrier 35 kcal/mol, reaction energy 12 kcal/mol)
- hydroxyborane → OBc1ccnc(CCl)c1.[H][H] (barrier 40 kcal/mol, reaction energy -1 kcal/mol)
- methanethiol → CSC1C=CCC(CCl)=N1 (barrier 41 kcal/mol, reaction energy 7 kcal/mol)
- 2-methoxybutadiene → CO/C(C)=C\Cc1cccc(CCl)n1 (barrier 71 kcal/mol, reaction energy -23 kcal/mol)